Computed barriers and reaction energies (electronic energies, gas phase; reactants and products apart; closed-shell steps only; machine-learned potential)

C=C=CC(=[CH2:1])[C@@:2](C)(Cl)[C@H:3](C)[OH:4] → C=C=C/C([CH3:1])=[C:2](/C)Cl.C[CH:3]=[O:4] (loss of acetaldehyde): broken C2–C3, O4–H5; formed C1–H5; barrier 192 ± 3 kJ/mol, reaction energy +45 ± 3 kJ/mol

C=C=CC(=[CH2:1])[C@@:2](C)(Cl)[C@@H:3](O)[CH3:4] → C=C=C/C([CH3:1])=[C:2](\C)Cl.O[CH:3]=[CH2:4] (fragmentation): broken C2–C3, C4–H5; formed C1–H5; barrier 249 ± 3 kJ/mol, reaction energy +85 ± 3 kJ/mol

C=C([C@@](C)(Cl)[C@H:4](C)O)[CH:3]=[C:2]=[CH2:1] → C=C(C(C)(Cl)[C:4](C)(O)[CH3:1])[C:3]#[CH:2] (rearrangement): broken C1–C2, C3–H5, C4–H6; formed C1–C4, C1–H6, C2–H5; barrier 422 ± 4 kJ/mol, reaction energy -1 ± 3 kJ/mol

---

C#CC(=O)C(=O)C(C)([NH2:1])[SH:2] → C#CC(=O)C(=O)C(C)([NH3+:1])[S-:2] ([1,3] hydrogen shift): broken S2–H3; formed N1–H3; barrier 120 ± 3 kJ/mol, reaction energy +57 ± 3 kJ/mol

C#C[C:1](C(=O)C(C)(N)[SH:3])=[O:2] → C#C[C@:1]1([OH:2])C(=O)[C@](C)(N)[S:3]1 (rearrangement): broken S3–H4; formed C1–S3, O2–H4; barrier 146 ± 9 kJ/mol, reaction energy +12 ± 3 kJ/mol

CC(N)(C(=O)C(C#[CH:1])=[O:2])[SH:3] → CC1(N)C(=O)C([OH:2])=C=[CH:1][S:3]1 (rearrangement): broken S3–H4; formed C1–S3, O2–H4; barrier 211 ± 3 kJ/mol, reaction energy +9 ± 3 kJ/mol

CC(N)(C(=O)C(=O)[C:2]#[CH:1])[SH:3] → CC1(N)C(=O)C(=O)[C:2](=[CH2:1])[S:3]1 (rearrangement): broken S3–H4; formed C1–H4, C2–S3; barrier 233 ± 9 kJ/mol, reaction energy -142 ± 3 kJ/mol

C#C[C:1](=O)[C:2](=O)[C:3](C)(N)[SH:4] → C#C[CH:1]=O.C[C:3](N)=[S:4].[O+]#[C-:2] (fragmentation): broken C1–C2, C2–C3, S4–H5; formed C1–H5; barrier 257 ± 3 kJ/mol, reaction energy +45 ± 3 kJ/mol

---

CC1(C)C[NH:3]1.N[C:1](CCS)=[O:2] → CC1(C)C[N:3]1[C:1](N)(CCS)[OH:2] (addition): broken N3–H4; formed C1–N3, O2–H4; barrier 172 ± 3 kJ/mol, reaction energy +23 ± 3 kJ/mol

CC1(C)C[NH:3]1.O=[C:2](CCS)[NH2:1] → CC1(C)C[N:3]1[C:2](=O)CCS.[NH3:1] (exchange): broken N1–C2, N3–H4; formed N1–H4, C2–N3; barrier 193 ± 3 kJ/mol, reaction energy +8 ± 3 kJ/mol

CC1(C)C[NH:3]1.N[C:1](=O)[CH2:2]CS → CC1(C)C[N:3]1[C:1](N)=O.SC[CH3:2] (exchange): broken C1–C2, N3–H4; formed C1–N3, C2–H4; barrier 305 ± 3 kJ/mol, reaction energy -19 ± 3 kJ/mol

CC1([CH3:3])CN1.N[C:1](CCS)=[O:2] → C[C@@]1([CH2:3][C@@:1](N)(CCS)[OH:2])CN1 (addition): broken C3–H4; formed C1–C3, O2–H4; barrier 336 ± 3 kJ/mol, reaction energy +17 ± 3 kJ/mol

---

C/C(=[CH:3]\N)[N:4]=O.C1[SiH2:1][S:2]1 → CC1=[N+:4]([O-])[SiH2:1]C[S:2][CH:3]1N (two become one): broken Si1–S2; formed Si1–N4, S2–C3; barrier 27 ± 3 kJ/mol, reaction energy -138 ± 3 kJ/mol

C/C(N=[O:3])=[CH:2]\N.C1S[SiH2:1]1 → C/C(=N\[O:3][SiH:1]1CS1)[CH2:2]N (addition): broken Si1–H4; formed Si1–O3, H4–C2; barrier 130 ± 3 kJ/mol, reaction energy -230 ± 3 kJ/mol

C/[C:3](N=O)=[CH:4]\N.S1[CH2:1][SiH2:2]1 → C[C@:3]1(N=O)[SiH2:2]S[CH2:1][C@@H:4]1N (two become one): broken C1–Si2; formed C1–C4, Si2–C3; barrier 145 ± 3 kJ/mol, reaction energy -129 ± 3 kJ/mol

C/[C:2](N=O)=[CH:3]\N.C1S[SiH2:1]1 → C[C@:2](N=O)([Si@H:1]1CS1)[CH2:3]N (addition): broken Si1–H4; formed Si1–C2, H4–C3; barrier 162 ± 3 kJ/mol, reaction energy -76 ± 3 kJ/mol

C/C(N=[O:3])=[CH:2]\N.C1S[SiH2:1]1 → C/C(=N\[OH:3])[C@@H:2](N)[Si@@H:1]1CS1 (addition): broken Si1–H4; formed Si1–C2, H4–O3; barrier 163 ± 9 kJ/mol, reaction energy -139 ± 3 kJ/mol

---

CCC(C)(C)[N:1](C#[N:2])[NH:3][SH:4] → CCC(C)(C)[N:1]=C=[NH:2].[NH:3]=[S:4] (fragmentation): broken N1–N3, S4–H5; formed N2–H5; barrier 138 ± 3 kJ/mol, reaction energy +60 ± 9 kJ/mol

CCC(C)(C)N(C#[N:1])N[SH:2] → CCC(C)(C)N1[C][NH:1][S:2]N1 (rearrangement): broken S2–H3; formed N1–S2, N1–H3; barrier 160 ± 3 kJ/mol, reaction energy +86 ± 3 kJ/mol

CCC(C)(C)[N:1](C#N)[NH:2][SH:3] → CCC(C)(C)[NH:1]C#N.[NH:2]=[S:3] (fragmentation): broken N1–N2, S3–H4; formed N1–H4; barrier 181 ± 3 kJ/mol, reaction energy +42 ± 9 kJ/mol

CCC(C)(C)[N:1](C#N)N[SH:2] → CCC(C)(C)[NH+:1](C#N)N[S-:2] ([1,3] hydrogen shift): broken S2–H3; formed N1–H3; barrier 193 ± 3 kJ/mol, reaction energy +188 ± 3 kJ/mol

C[CH2:1][C:2](C)(C)[N:3](C#[N:4])NS → C[CH:1]=[C:2](C)C.SN[N:3]=C=[NH:4] (fragmentation): broken C1–H5, C2–N3; formed N4–H5; barrier 239 ± 3 kJ/mol, reaction energy +136 ± 3 kJ/mol

---

CCC1=C(P)[C@:1](C)([SH:2])[CH2:3][C@@H]1C → CCC1=C(P)[C:1](C)=[CH:3]C1C.[SH2:2] (loss of hydrogen sulfide): broken C1–S2, C3–H4; formed S2–H4; barrier 215 ± 3 kJ/mol, reaction energy +73 ± 3 kJ/mol

CC[C:1]1=[C:2]([PH2:3])[C@](C)(S)C[C@@H]1C → CC[C@@:1]12[C@@H](C)C[C@@](C)(S)[C@@H:2]1[PH:3]2 (rearrangement): broken P3–H4; formed C1–P3, C2–H4; barrier 219 ± 9 kJ/mol, reaction energy -3 ± 3 kJ/mol

CCC1=C(P)[C@@:1](C)([SH:2])[CH2:3][C@H]1C → CC/C(=C(\P)[C:1](C)=[S:2])C(C)[CH3:3] (rearrangement): broken C1–C3, S2–H4; formed C3–H4; barrier 311 ± 3 kJ/mol, reaction energy +75 ± 3 kJ/mol

CCC1=C(P)[C@:1](C)(S)[CH2:2][C@@H:3]1C → CCC(/C(P)=[C:1](\C)S)=[C:3](C)[CH3:2] (rearrangement): broken C1–C2, C3–H4; formed C2–H4; barrier 434 ± 3 kJ/mol, reaction energy +69 ± 3 kJ/mol

---

C=C(C)/C(=C/[CH2:2][OH:3])[OH:1] → C=C(C)C(C=[CH2:2])=[O:1].[OH2:3] (loss of water): broken O1–H4, C2–O3; formed O3–H4; barrier 135 ± 1 kJ/mol, reaction energy +23 ± 1 kJ/mol

CC(/C(O)=[CH:2]/CO)=[CH2:1] → CC1=C(O)[CH:2](CO)[CH2:1]1 (ring closure (ring of 4)): formed C1–C2; barrier 190 ± 1 kJ/mol, reaction energy +35 ± 1 kJ/mol

C=C(C)/C([OH:1])=[CH:2]/CO → C=C(C)C(=[O:1])[CH2:2]CO ([1,3] hydrogen shift): broken O1–H3; formed C2–H3; barrier 256 ± 1 kJ/mol, reaction energy -39 ± 1 kJ/mol

CC(/C(O)=C/[CH2:2][OH:3])=[CH2:1] → C/C(=C(\O)C=[CH2:2])[CH2:1][OH:3] ([1,5] shift of a group): broken C2–O3; formed C1–O3; barrier 349 ± 2 kJ/mol, reaction energy +18 ± 1 kJ/mol

CC(/C(O)=[CH:2]/C[OH:3])=[CH2:1] → CC(=C(O)[CH:2]1C[O:3]1)[CH3:1] (rearrangement): broken O3–H4; formed C1–H4, C2–O3; barrier 354 ± 2 kJ/mol, reaction energy +59 ± 1 kJ/mol

C=C(C)/[C:1](O)=[CH:2]/C[OH:3] → C=C(C)[C@H:1](O)[C@H:2]1C[O:3]1 (rearrangement): broken O3–H4; formed C1–H4, C2–O3; barrier 365 ± 1 kJ/mol, reaction energy +83 ± 1 kJ/mol

---

CC(C)=C1C[CH:1]([CH3:2])[N:3]1C → CC(C)=C(C[CH:1]=[CH2:2])[NH:3]C (rearrangement): broken C1–N3, C2–H4; formed N3–H4; barrier 294 ± 3 kJ/mol, reaction energy +2 ± 3 kJ/mol

CC1N(C)[C:2](=[C:1](C)C)[CH2:3]1 → C[C@@H]1N(C)[C@H:2]2[C:1](C)(C)[C@@H:3]12 (rearrangement): broken C3–H4; formed C1–C3, C2–H4; barrier 344 ± 3 kJ/mol, reaction energy +71 ± 3 kJ/mol